Loss of water, calculated reaction energy and barrier (gas phase, no zero-point energy; products apart; closed-shell steps only; ±0.6 kcal/mol)

(reaction energy, barrier; kcal/mol)
CC[C@H](Cl)C[C@](C)(N)O | C=C(N)CC(Cl)CC.O | 16 | 59
CCOCC(N)(O)CN | CCO/C=C(/N)CN.O | 19 | 55
C/C(=C\CO)CCCS | C=CC(=C)CCCS.O | 9 | 63
C[C@]1(O)C=CSC[Si@@]1(C)CN | CC1=C=CSC[Si]1(C)CN.O | 31 | 78
CNC(=O)N(O)CF | CNC(=O)/N=C/F.O | -25 | 72
C=COC#CNCO | C=COC#CN=C.O | 13 | 60
NC[C@H]1CC[C@H]1O | NCC1C=CC1.O | 21 | 74
COC(C)(O)/C=C/NO | C=C(/C=C/NO)OC.O | 14 | 77
C[C@H](CO)[C@H](F)C=C=O | C=C(C)C(F)C=C=O.O | 11 | 72
OC1NC=C1P | O.PC1=CN=C1 | 44 | 66